Reactions found by calculation (gas phase, electronic energies; closed-shell steps only; ±0.04 eV)

reactant: Clc1ccc(C2[CH:2]=C[O:1][CH2:3]2)cc1
product: Clc1ccc([C@@H]2[C@H:2](C=[O:1])[CH2:3]2)cc1
bonds: broken O1–C3; formed C2–C3
barrier: 2.50 eV
reaction energy: +0.21 eV

reactant: Clc1ccc([CH:2]2C=C[O:1][CH2:3]2)cc1
product: Clc1ccc(/[C:2](=C/C=[O:1])[CH3:3])cc1
bonds: broken O1–C3, C2–H4; formed C3–H4
barrier: 2.85 eV
reaction energy: -0.21 eV